Loss of formaldehyde, calculated (electronic energies, gas phase; closed-shell steps only)

barrier in eV
CON/C=C1\SCCN1C>>C=O.CN1CCSC1C=N  1.03 ± 0.03
CON1CC1=C=O>>C=O.O=CC1=NC1  1.24 ± 0.02
C=C=C=CCOC>>C=C=CC=C.C=O  2.11 ± 0.01
OCO[C@@H]1C[C@@H]1F>>C=O.O[C@@H]1C[C@@H]1F  2.11 ± 0.02
C=C/N=C(\C)[SiH2]C#CCCO>>C=C=C[SiH2]/C(C)=N/C=C.C=O  2.12 ± 0.03
CC/P(=[O+]\C)=C(/C)[S-]>>C=O.CC/P=C(/C)S  2.22 ± 0.02
COC(=O)/N=C(/C)N=C=S>>C=O.CC(N=C=O)N=C=S  2.51 ± 0.03
CC1=CC(CO)CO1>>C=O.CC1C=CCO1  2.55 ± 0.01
C=C(C)OC1CP1CO>>C=C(C)OC1CP1.C=O  2.68 ± 0.03
CO[SiH](C)O/C=C\ON>>C=O.C[SiH2]O/C=C\ON  3.50 ± 0.03
C=C(CC(C)CC)OC>>C=CCC(C)CC.C=O  3.65 ± 0.02
CCC(S)CCCO>>C=O.CCC(S)CC  4.07 ± 0.03